Calculated reaction energies (electronic energies, gas phase; reactants and products apart; closed-shell steps only; from a machine-learned potential)

# C#CC1=CN1.O=C1CCC1=S
→ C#CC1(SC2=C([O-])CC2)C=[NH+]1: energy change -3 ± 1 kcal/mol  (addition)
→ O=C1CC[C@]12SC=C=C1N[C@H]12: energy change -43 ± 1 kcal/mol  ([4+2] cycloaddition)
→ C#CC1=[NH+][C@H]1[C@@]1([O-])CCC1=S: energy change 14 ± 2 kcal/mol  (addition)
→ C#CC1=[NH+]C1OC1=C([S-])CC1: energy change -7 ± 2 kcal/mol  (addition)
→ C#CC1=CN1C1(O)CCC1=S: energy change -17 ± 1 kcal/mol  (addition)

---

# CO[C@H]1O[C@H]1C#N
→ COCC(=O)C#N: energy change -15 ± 1 kcal/mol
→ COC(=O)CC#N: energy change -44 ± 1 kcal/mol

---

# C/C(=C/C(=O)CN)CO
→ CC1=CC(O)(CN)OC1: energy change -3 ± 1 kcal/mol
→ C=C(/C=C(\O)CN)CO: energy change 8 ± 1 kcal/mol  ([1,5] hydrogen shift)
→ C/C(=C/C(O)=C\N)CO: energy change 11 ± 1 kcal/mol  ([1,3] hydrogen shift)
→ C=N.CC(C=C=O)CO: energy change 33 ± 1 kcal/mol
→ C/C=C/C(=O)CN.C=O: energy change 21 ± 1 kcal/mol  (loss of formaldehyde)

---

# OC(O)C#CC#CCF
→ O.O=CC#CC#CCF: energy change 9 ± 1 kcal/mol  (loss of water)
→ C#CC#CCF.O=CO: energy change -1 ± 1 kcal/mol  (loss of formic acid)
→ OC1OC1=C=C=CCF: energy change 15 ± 1 kcal/mol

---

# C=C1C(=S)CC1(P)Cl
→ S=C1CC2(Cl)[PH2]3CC132: energy change 44 ± 1 kcal/mol
→ C=C1C(=P)CC1=S.Cl: energy change 14 ± 1 kcal/mol  (loss of hydrogen chloride)
→ C=C=C(S)CC(=P)Cl: energy change 13 ± 1 kcal/mol
→ C=C1C(=S)C=C1P.Cl: energy change 15 ± 1 kcal/mol  (loss of hydrogen chloride)
→ C=C1[C@]2(Cl)C[C@@]1(S)P2: energy change 13 ± 1 kcal/mol

---

# C[C@H]1C[C@H]2C[C@@H]1[C@@]2(C)CC#N
→ C/C(=C/C#N)[C@H]1CCC[C@@H]1C: energy change -15 ± 1 kcal/mol

---

# CCS/C(C)=C/CS
→ C=C.CC(=S)CCS: energy change 22 ± 1 kcal/mol  (loss of ethylene)

---

# N/C=C(\O)F
→ F.NC=C=O: energy change 16 ± 1 kcal/mol  (loss of hydrogen fluoride)
→ N=CC(=O)F.[H][H]: energy change 15 ± 1 kcal/mol  (loss of hydrogen)
→ F.NC#CO: energy change 44 ± 1 kcal/mol  (loss of hydrogen fluoride)